Isomers by computed energy, kJ/mol (electronic energies, gas phase; best shapes found)

isomer,energy
CC1=NC(=S)NC1C,0
CC/N=C(/C)N=C=S,48 ± 2
C[C@@H]1N[C@@]1(C)N=C=S,110 ± 2
CC(=N)/C(C)=N\C=S,118 ± 2

isomer,energy
CCC1=CCC=C1CS,0
CCC1=C(CS)CC=C1,2 ± 3
CCC1=C2CSC2CC1,46 ± 3
SCC1=CCCC12CC2,54 ± 3

isomer,energy
COCC[N+](=O)[O-],0
COCCON=O,11 ± 2
COC/C=[N+](\[O-])O,56 ± 2

isomer,energy
O=CCC(=O)C=S,0
O=CC(=O)CC=S,9 ± 2
O=C1C[C@@H]2O[C@H]1S2,43 ± 2

isomer,energy
O=[N+]([O-])CC(F)F,0
O=NOCC(F)F,4 ± 2
O=[N+]([O-])C(F)CF,41 ± 2
[O-]/[N+](O)=C\C(F)F,55 ± 2
[O-]/[N+](O)=C/C(F)F,61 ± 2

isomer,energy
CPCC(C)(N)Cl,0
CPC(C)(N)CCl,18 ± 2
CPC(C)([NH3+])[CH-]Cl,286 ± 2

isomer,energy
C[B-]12[NH2+]C1(C)C(=O)C=C2CCl,0
CB1C(CCl)=CC(=O)C1(C)N,18 ± 3
C[B-]12CC1([NH3+])C(=O)C=C2CCl,114 ± 3

isomer,energy
CCP(C)c1ccc[nH]1,0
CCP(C)C1C=CC=N1,66 ± 3
CCP(C)C1=NCC=C1,67 ± 3
CCP1CC12C=CCN2,138 ± 3
C=C=CC(=N)P(C)CC,205 ± 3

isomer,energy
COC(N)(N=N)NN,0
COC(N)(N=[NH2+])N[NH-],101 ± 2

isomer,energy
C[N+]1(C)[C@@H]2CCC[C@H]1C2,0
C[N+](C)=CCC1CCC1,58 ± 3
[CH2+]C[C@H]1C[C@H](N(C)C)C1,350 ± 9